Easiest reactions found, calculated (gas phase, electronic energies; reactants and products apart; from a machine-learned potential)

Reactant: C=C[C@]1(CC)CC[C@H]1CC
Product: CCC1=CCC(CC)CC1
Barrier: 54.2 ± 2.0 kcal/mol
Reaction energy: -26.3 ± 0.4 kcal/mol

Reactant: C=C[C@]1(CC)CC[C@H]1CC
Product: CCC1CCC12CCCC2
Barrier: 104.1 ± 0.4 kcal/mol
Reaction energy: -15.3 ± 0.4 kcal/mol

Reactant: N=C(CP)ON.OC1OO1
Product: N=C(C[PH2]=O)ON.O=CO
Barrier: 2.3 ± 0.7 kcal/mol
Reaction energy: -99.1 ± 0.7 kcal/mol

Reactant: CC[C@](C)(N)[C@H](N)F
Product: CCC(C)(N)C=N.F
Barrier: 40.7 ± 0.6 kcal/mol
Reaction energy: +15.7 ± 0.6 kcal/mol

Reactant: CC[C@](C)(N)[C@H](N)F
Product: CC.CC(=N)C(N)F
Barrier: 101.4 ± 0.6 kcal/mol
Reaction energy: +17.5 ± 0.6 kcal/mol

Reactant: CC[C@](C)(N)[C@H](N)F
Product: CCC(C)=N.NCF
Barrier: 105.9 ± 0.6 kcal/mol
Reaction energy: +18.8 ± 0.6 kcal/mol

Reactant: CC(=N)SC(C)N
Product: CC#N.CC([NH3+])[S-]
Barrier: 28.7 ± 0.5 kcal/mol
Reaction energy: +31.7 ± 0.5 kcal/mol

Reactant: CC(=N)SC(C)N
Product: CC#N.CC(N)S
Barrier: 62.9 ± 0.5 kcal/mol
Reaction energy: +8.6 ± 0.5 kcal/mol

Reactant: CC(=N)SC(C)N
Product: C=C(N)SC(C)N
Barrier: 66.0 ± 0.5 kcal/mol
Reaction energy: +7.9 ± 0.5 kcal/mol

Reactant: N#C/C=C/C([O-])F
Product: N#C[CH-]C(F)C=O
Barrier: 6.0 ± 0.5 kcal/mol
Reaction energy: +5.3 ± 0.5 kcal/mol

Reactant: C=C(N=O)C(N)C(C)C
Product: CC(C)C(N)C1=NOC1
Barrier: 37.8 ± 0.6 kcal/mol
Reaction energy: -1.4 ± 0.6 kcal/mol

Reactant: C=C(N=O)C(N)C(C)C
Product: C=C=NO.CC(C)C=N
Barrier: 44.9 ± 0.7 kcal/mol
Reaction energy: +22.2 ± 0.6 kcal/mol